Calculated reaction energies (gas phase, no zero-point energy; products apart; ±0.6 kcal/mol)

reaction, reaction energy (kcal/mol)
CCC(Cl)(Cl)OC(=O)F >> CC=C(Cl)Cl.O=C(O)F  +12
CCC(Cl)(Cl)OC(=O)F >> CCC(=O)Cl.O=C(F)Cl  +4
CCC(Cl)(Cl)OC(=O)F >> C/C=C(/Cl)OC(=O)F.Cl  +16
CCC(Cl)(Cl)OC(=O)F >> CC(OC(=O)F)C(Cl)Cl  -4
CCC(Cl)(Cl)OC(=O)F >> OC1(F)CCC(Cl)(Cl)O1  -3
CCC(Cl)(Cl)OC(=O)F >> C[C@@H]1C(Cl)(Cl)O[C@]1(O)F  +13